Computed reactions, easiest found (electronic energies, gas phase; reactants and products apart)

Start: C[C@@H]1N(O)[C@H]2O[C@@]12C
→ C/C=C(\C)O/C=N/O: ΔE -90 ± 2 kJ/mol; barrier 194 ± 2 kJ/mol
→ C[C@@H]1N(O)[C@@]1(C)C=O: ΔE -73 ± 2 kJ/mol; barrier 215 ± 2 kJ/mol
→ C/C(=N\O)C(C)C=O: ΔE -165 ± 2 kJ/mol; barrier 228 ± 2 kJ/mol
→ C=C1[C@H](C)N(O)[C@H]1O: ΔE -53 ± 2 kJ/mol; barrier 244 ± 2 kJ/mol
→ CC1=N[C@H]2O[C@@]12C.O: ΔE -39 ± 2 kJ/mol; barrier 314 ± 2 kJ/mol
Start: C=C1NC1O
→ C=C(N)C=O: ΔE -157 ± 2 kJ/mol; barrier 124 ± 1 kJ/mol
→ CC(=N)C=O: ΔE -152 ± 2 kJ/mol; barrier 136 ± 9 kJ/mol
→ N=C1CC1O: ΔE 0 ± 1 kJ/mol; barrier 136 ± 8 kJ/mol
→ C=C1C=N1.O: ΔE +92 ± 1 kJ/mol; barrier 247 ± 2 kJ/mol
→ O[C@@H]1[C@H]2CN12: ΔE +22 ± 1 kJ/mol; barrier 284 ± 2 kJ/mol
Start: NOC1=NC(S)CNC1
→ NOC1=[NH+]C([S-])CNC1: ΔE +92 ± 3 kJ/mol; barrier 142 ± 3 kJ/mol
→ NOC1=CNCC=N1.S: ΔE +118 ± 3 kJ/mol; barrier 220 ± 3 kJ/mol
→ NOC1=NC=CNC1.S: ΔE +62 ± 3 kJ/mol; barrier 262 ± 9 kJ/mol
→ C=C(/N=C\S)ON.C=N: ΔE +185 ± 3 kJ/mol; barrier 292 ± 3 kJ/mol
→ CNC/C(=N\C=S)ON: ΔE +64 ± 3 kJ/mol; barrier 448 ± 3 kJ/mol
Start: C=C(CS)OC.NC1=N[SiH2]1
→ COC(CS)CN1[SiH2]C1=N: ΔE -42 ± 3 kJ/mol; barrier 214 ± 3 kJ/mol
Start: C[BH2-]OC(C)=[OH+]
→ CBOC(C)O: ΔE -89 ± 2 kJ/mol; barrier 79 ± 2 kJ/mol
→ BC.C.O=C=O: ΔE +46 ± 2 kJ/mol; barrier 367 ± 2 kJ/mol
Start: C=C[C@@H](CC)C[C@H](C)N
→ CC[C@H]1C[C@H](C)N[C@H]1C: ΔE -55 ± 3 kJ/mol; barrier 230 ± 3 kJ/mol
→ C=CC(/C=C/C)CC.N: ΔE +61 ± 3 kJ/mol; barrier 313 ± 3 kJ/mol
→ CC[C@@H]1CC[C@@](C)(N)C1: ΔE -80 ± 3 kJ/mol; barrier 412 ± 3 kJ/mol
→ CC[C@@H]1CCN[C@@H](C)C1: ΔE -62 ± 3 kJ/mol; barrier 426 ± 3 kJ/mol
→ C=CC(C)CC.CC=N: ΔE +71 ± 3 kJ/mol; barrier 432 ± 3 kJ/mol
Start: COC/C=C(\C)SC(C)N
→ CC=N.COCCC(C)=S: ΔE +60 ± 3 kJ/mol; barrier 151 ± 3 kJ/mol
Start: CCO/C(C)=C(\C)CO
→ C=C.CC(=O)C(C)CO: ΔE +10 ± 2 kJ/mol; barrier 189 ± 2 kJ/mol
→ C=C(C)C(C)(O)OCC: ΔE -39 ± 2 kJ/mol; barrier 241 ± 2 kJ/mol
→ CCO[C@@H](C)[C@]1(C)CO1: ΔE +31 ± 2 kJ/mol; barrier 305 ± 2 kJ/mol